Easiest reactions found, calculated (gas phase, electronic energies; reactants and products apart; closed-shell steps only; machine-learned potential)

# CC1=CCSC1(C)[SiH3]
  Cc1ccsc1C.[SiH4]   ΔE = 9.7 ± 0.6 kcal/mol; barrier 51.1 ± 0.6 kcal/mol
  CC1=CCS[SiH2]C1C   ΔE = -19.6 ± 0.6 kcal/mol; barrier 57.7 ± 0.6 kcal/mol
  C[C@]12CCS[C@@]1(C)[SiH2]2   ΔE = 12.9 ± 0.6 kcal/mol; barrier 58.4 ± 0.6 kcal/mol
  C/C([SiH3])=C(C)/C=C\S   ΔE = 20.0 ± 0.6 kcal/mol; barrier 66.3 ± 0.7 kcal/mol
  C/C([SiH3])=C(\C)CC=S   ΔE = 21.1 ± 0.6 kcal/mol; barrier 67.1 ± 0.6 kcal/mol
  C=C([SiH3])/C(C)=C\CS   ΔE = 20.6 ± 0.6 kcal/mol; barrier 68.9 ± 2.1 kcal/mol
  CC(=[SiH2])/C(C)=C\CS   ΔE = 38.3 ± 0.6 kcal/mol; barrier 72.5 ± 0.6 kcal/mol
  C.Cc1ccsc1[SiH3]   ΔE = -2.0 ± 0.6 kcal/mol; barrier 74.5 ± 0.6 kcal/mol

# C=NC(=O)O.COC(C)(S)S
  C=NC(=O)SC(C)(S)OC.O   ΔE = 5.4 ± 0.8 kcal/mol; barrier 47.5 ± 0.8 kcal/mol
  COC(S)(S)CCN=C(O)O   ΔE = -12.9 ± 0.8 kcal/mol; barrier 48.9 ± 0.8 kcal/mol

# ClCC1=NCCN1
  ClC=C1NCCN1   ΔE = 10.8 ± 0.5 kcal/mol; barrier 67.2 ± 0.5 kcal/mol
  ClCC1=NCC=N1.[H][H]   ΔE = 31.0 ± 0.5 kcal/mol; barrier 73.2 ± 0.5 kcal/mol
  ClCC1=[NH+][CH-]CN1   ΔE = 44.8 ± 0.5 kcal/mol; barrier 73.3 ± 0.5 kcal/mol
  Cl/C=C1/[N-]CC[NH2+]1   ΔE = 50.1 ± 0.5 kcal/mol; barrier 77.3 ± 0.5 kcal/mol
  C/C=N\C(=N)CCl   ΔE = 11.8 ± 0.5 kcal/mol; barrier 81.8 ± 0.5 kcal/mol